Computed reactions and barriers (gas phase, no zero-point energy; products apart; machine-learned potential, ±0.6 kcal/mol)

C=[C:1]=C(CC)[CH2:2][CH:3](C)[NH2:4]>>C=[CH:1]C(CC)=[CH2:2].C[CH:3]=[NH:4]
broken C2–C3, N4–H5; formed C1–H5
activation energy 48.4 kcal/mol, ΔE 5.4 kcal/mol

CNS[C:1](C)([CH3:2])[CH2:3]N=[O:4]>>CNS[C:1](C)=[CH2:2].N(=[CH2:3])[OH:4]
broken C1–C3, C2–H5; formed O4–H5
activation energy 46.4 kcal/mol, ΔE 11.1 kcal/mol

CNSC(C)(C)[CH2:1]N=[O:2]>>CNSC(C)(C)/[CH:1]=N/[OH:2]
broken C1–H3; formed O2–H3
activation energy 61.0 kcal/mol, ΔE -15.6 kcal/mol

CC1=C([SH:2])[N:1]=C(C)O[SiH2]1>>CC1=C([S-:2])[NH+:1]=C(C)O[SiH2]1
broken S2–H3; formed N1–H3
activation energy 26.6 kcal/mol, ΔE 9.3 kcal/mol

CC1=C(S)N=[C:1](C)O[SiH2:2]1>>CC1=[SiH:2]O[CH:1](C)N=C1S
broken Si2–H3; formed C1–H3
activation energy 49.3 kcal/mol, ΔE 30.0 kcal/mol

CC1=C(S)N=[C:2]([CH3:1])[O:3][SiH2]1>>C/C([SiH2][OH:3])=C(\S)N=[C:2]=[CH2:1]
broken C1–H4, C2–O3; formed O3–H4
activation energy 63.4 kcal/mol, ΔE 29.2 kcal/mol

CC1=C(S)[N:1]=C(C)O[SiH2:2]1>>CC1=[SiH:2]O[C-](C)[NH+:1]=C1S
broken Si2–H3; formed N1–H3
activation energy 66.2 kcal/mol, ΔE 38.5 kcal/mol

CC1=C(S)[N:2]=C([CH3:1])O[SiH2]1>>CC1=C(S)[NH:2]C(=[CH2:1])O[SiH2]1
broken C1–H3; formed N2–H3
activation energy 69.2 kcal/mol, ΔE 14.5 kcal/mol